Loss of acetaldehyde, calculated (gas phase, no zero-point energy; products apart; closed-shell steps only; ±0.5 kcal/mol)

(barrier, reaction energy; kcal/mol)
CC(=S)OC(C)Br>>CC(=S)Br.CC=O  43  20
C=CO[C@]1(C)C[C@H]1C>>C=C1CC1C.CC=O  56  19
C=CO[C@]1(C)C[C@H]1C>>CC1=C(C)C1.CC=O  58  27
C=CO[C@]1(C)C[C@H]1C>>CC1=CC1C.CC=O  58  30
C=COC(=C)C(C)([SiH3])S>>C#CC(C)([SiH3])S.CC=O  62  22
CC=C=C(SC)C(C)O>>CC=C=CSC.CC=O  81  16